Lowest calculated barriers found (electronic energies, gas phase; relative to separate molecules; ±3 kJ/mol)

**C#[N+][O-].NC(=O)C1CO1**
→ N=C(O/C=N\O)C1CO1: barrier 52 kJ/mol, ΔE -47 kJ/mol
→ N[C@@]1([C@@H]2CO2)OC=NO1: barrier 84 kJ/mol, ΔE -91 kJ/mol
→ NC(=O)C1C=NOCO1: barrier 216 kJ/mol, ΔE -203 kJ/mol
→ [CH]N1OCC(C(N)=O)O1: barrier 230 kJ/mol, ΔE 96 kJ/mol